Lowest calculated barriers found (gas phase, no zero-point energy; products apart, ions in contact; closed-shell steps only)

reactant: CN1SCOC=NC1=O
product: C=[S+]N(C)/C([O-])=N/C=O
reaction energy: +36 ± 1 kcal/mol
barrier: 45 ± 1 kcal/mol

reactant: CN1SCOC=NC1=O
product: C=O.Cn1scnc1=O
reaction energy: +10 ± 1 kcal/mol
barrier: 52 ± 1 kcal/mol

reactant: CN1SCOC=NC1=O
product: C#N.CN=C=O.O=CS
reaction energy: +14 ± 1 kcal/mol
barrier: 73 ± 1 kcal/mol

---

reactant: CC[Si@@H](C)[C@](C)(Br)PN
product: CC(=P)Br.CC[SiH](C)N
reaction energy: +18 ± 1 kcal/mol
barrier: 43 ± 1 kcal/mol

reactant: CC[Si@@H](C)[C@](C)(Br)PN
product: Br.C=C(PN)[SiH](C)CC
reaction energy: +23 ± 1 kcal/mol
barrier: 53 ± 1 kcal/mol

reactant: CC[Si@@H](C)[C@](C)(Br)PN
product: C/C(Br)=P/N.CC[SiH2]C
reaction energy: +28 ± 1 kcal/mol
barrier: 64 ± 1 kcal/mol

reactant: CC[Si@@H](C)[C@](C)(Br)PN
product: CC[Si@](C)(N)[C@@](C)(P)Br
reaction energy: -15 ± 1 kcal/mol
barrier: 68 ± 1 kcal/mol

reactant: CC[Si@@H](C)[C@](C)(Br)PN
product: C.CC[SiH](C)/C(Br)=P\N
reaction energy: +15 ± 1 kcal/mol
barrier: 84 ± 2 kcal/mol

reactant: CC[Si@@H](C)[C@](C)(Br)PN
product: CC[Si@@H](C)[C@H](C)Br.N=P
reaction energy: +36 ± 1 kcal/mol
barrier: 91 ± 1 kcal/mol

---

reactant: O=NC(=O)C1=C(Cl)C1
product: C=C(Cl)C(=C=O)N=O
reaction energy: -38 ± 2 kcal/mol
barrier: 27 ± 2 kcal/mol

reactant: O=NC(=O)C1=C(Cl)C1
product: O=NC1=C=C(Cl)CO1
reaction energy: +19 ± 2 kcal/mol
barrier: 50 ± 2 kcal/mol

reactant: O=NC(=O)C1=C(Cl)C1
product: O=N/C(O)=C1C=C/1Cl
reaction energy: -1 ± 2 kcal/mol
barrier: 59 ± 2 kcal/mol

---

reactant: COC[O+](C)Cc1ccc(OC)cc1
product: C=O.COc1ccc(C[O+](C)C)cc1
reaction energy: +7 ± 1 kcal/mol
barrier: 65 ± 1 kcal/mol

---

reactant: CC[C@@H](F)[C@](C)(F)C(C)(O)O
product: CC[C@@H](F)[C@](C)(F)C(C)=O.O
reaction energy: +10 ± 1 kcal/mol
barrier: 45 ± 1 kcal/mol

reactant: CC[C@@H](F)[C@](C)(F)C(C)(O)O
product: CC(=O)O.CC[C@@H](F)[C@H](C)F
reaction energy: -1 ± 1 kcal/mol
barrier: 86 ± 1 kcal/mol

reactant: CC[C@@H](F)[C@](C)(F)C(C)(O)O
product: C.CC[C@@H](F)[C@](C)(F)C(=O)O
reaction energy: 0 ± 1 kcal/mol
barrier: 87 ± 1 kcal/mol

---

reactant: C[C@@H]1OC[C@]1(F)/C(Br)=C\O
product: CCOC/C(F)=C(\Br)C=O
reaction energy: -1 ± 1 kcal/mol
barrier: 59 ± 1 kcal/mol

reactant: C[C@@H]1OC[C@]1(F)/C(Br)=C\O
product: COC(C)/C(F)=C(\Br)C=O
reaction energy: -5 ± 1 kcal/mol
barrier: 62 ± 1 kcal/mol